[1,4] hydrogen shift: 12 computed examples (electronic energies, gas phase; closed-shell steps only; from a machine-learned potential)

barrier, reaction energy in kcal/mol
CC(=O)N=C=C(O)Cl → CC(=O)[NH+]=C=C([O-])Cl: 34 ± 1, -7 ± 1
C#CC(F)(C#CSO)C=C → C#CC(F)(C=C)C=C=S=O: 57 ± 1, -4 ± 1
C#CSCCO → C=[C-]/[S+]=C\CO: 74 ± 1, +37 ± 1
O=C(CBr)C(=O)N=S → O=C([NH+]=S)/C([O-])=C/Br: 38 ± 2, +4 ± 2
CC1=C2C(F)=[PH]12 → CC1C2=C(F)P21: 23 ± 1, -20 ± 1
C=C1C(O)CCN1O → CC1=[N+]([O-])CCC1O: 30 ± 1, -9 ± 1
C=C=C(CC)P1CNC=CN1 → C=CC(CC)=P1=NC=CNC1: 56 ± 1, +15 ± 1
C=C(/C=C/N)N(C)C(C)C → C=[N+]([C-](C)/C=C/N)C(C)C: 50 ± 1, +26 ± 1
C=C1O[C@H](C)C[C@@H](C)N1C → CC1=[N+](C)[C-](C)CC(C)O1: 76 ± 1, +33 ± 1
CSCC(=N)C(C)=O → C=C([O-])C(=[NH2+])CSC: 48 ± 1, +25 ± 1
C=C(/C=C/N)N(C)C(C)C → CC(C)=[N+](C)[C-](C)/C=C/N: 69 ± 2, +31 ± 1
N=C1COC([SiH3])=C1O → [NH2+]=C1COC([SiH3])=C1[O-]: 21 ± 1, +13 ± 1